Calculated reaction energies (electronic energies, gas phase; reactants and products apart; from a machine-learned potential)

reactant: CO[SiH2]Cl.O=CO
product: COC(O)O[SiH2]Cl
reaction energy: -4 ± 2 kJ/mol

reactant: CO[SiH2]Cl.O=CO
product: CO[SiH](Cl)OCO
reaction energy: -140 ± 2 kJ/mol

reactant: CO[SiH2]Cl.O=CO
product: CO.O[SiH2]Cl.[C-]#[O+]
reaction energy: 47 ± 2 kJ/mol

reactant: CO[SiH2]Cl.O=CO
product: CO[SiH](Cl)OC=O.[H][H]
reaction energy: -85 ± 2 kJ/mol

reactant: CO[SiH2]Cl.O=CO
product: C=O.CO[SiH](O)Cl
reaction energy: -83 ± 2 kJ/mol


reactant: BC(OC)/C(F)=C(\Cl)C(C)=O
product: BO/C(C)=C(Cl)\C(F)=C\OC
reaction energy: -105 ± 3 kJ/mol

reactant: BC(OC)/C(F)=C(\Cl)C(C)=O
product: BF.COC=C=C(Cl)C(C)=O
reaction energy: -50 ± 3 kJ/mol


reactant: C1C[SiH2]CO1.N=C=NCC=N
product: N=C=NCCN[SiH]1CCOC1
reaction energy: -176 ± 3 kJ/mol


reactant: C[C@]1(P)N[C@H]1N
product: CC(=P)C(N)N
reaction energy: -49 ± 2 kJ/mol

reactant: C[C@]1(P)N[C@H]1N
product: CC(N)(P)C=N
reaction energy: -52 ± 2 kJ/mol

reactant: C[C@]1(P)N[C@H]1N
product: CC(N)C(=N)P
reaction energy: -60 ± 2 kJ/mol

reactant: C[C@]1(P)N[C@H]1N
product: CC(P)/N=C/N
reaction energy: -76 ± 2 kJ/mol

reactant: C[C@]1(P)N[C@H]1N
product: C=C(P)C(N)N
reaction energy: -37 ± 2 kJ/mol


reactant: C=C[SiH2]Cl.[N-]=[N+]=N
product: Cl[SiH2]C1CNN=N1
reaction energy: -96 ± 2 kJ/mol

reactant: C=C[SiH2]Cl.[N-]=[N+]=N
product: Cl[SiH2]C1CN=NN1
reaction energy: -94 ± 2 kJ/mol

reactant: C=C[SiH2]Cl.[N-]=[N+]=N
product: CC(N=[N+]=[N-])[SiH2]Cl
reaction energy: -72 ± 2 kJ/mol

reactant: C=C[SiH2]Cl.[N-]=[N+]=N
product: [N-]=[N+]=NCC[SiH2]Cl
reaction energy: -81 ± 2 kJ/mol

reactant: C=C[SiH2]Cl.[N-]=[N+]=N
product: C=C[SiH](N)Cl.N#N
reaction energy: -407 ± 2 kJ/mol

reactant: C=C[SiH2]Cl.[N-]=[N+]=N
product: Cl[SiH2]C1CN1.N#N
reaction energy: -222 ± 2 kJ/mol

reactant: C=C[SiH2]Cl.[N-]=[N+]=N
product: CC(Cl)[SiH2]N=[N+]=[N-]
reaction energy: -51 ± 2 kJ/mol


reactant: BO.N#Cc1ccc([SiH2]Cl)cc1
product: BO[SiH](Cl)c1ccc(C#N)cc1.[H][H]
reaction energy: -82 ± 4 kJ/mol

reactant: BO.N#Cc1ccc([SiH2]Cl)cc1
product: OBN=C=C1C=CC([SiH2]Cl)=CC1
reaction energy: 6 ± 4 kJ/mol

reactant: BO.N#Cc1ccc([SiH2]Cl)cc1
product: BOC(=N)c1ccc([SiH2]Cl)cc1
reaction energy: -18 ± 4 kJ/mol


reactant: C=N/C(=C/N)CO
product: NC1CN=C1CO
reaction energy: 23 ± 2 kJ/mol

reactant: C=N/C(=C/N)CO
product: C=NC(=C)C=N.O
reaction energy: 36 ± 2 kJ/mol

reactant: C=N/C(=C/N)CO
product: N/C=C1\COCN1
reaction energy: -19 ± 2 kJ/mol

reactant: C=N/C(=C/N)CO
product: C=NC(C=N)CO
reaction energy: 6 ± 2 kJ/mol


reactant: O=C(Br)C(=O)C1CO1
product: O=C(Br)C1CO1.[C-]#[O+]
reaction energy: -9 ± 2 kJ/mol

reactant: O=C(Br)C(=O)C1CO1
product: O=C1OCC(Br)C1=O
reaction energy: -126 ± 2 kJ/mol

reactant: O=C(Br)C(=O)C1CO1
product: O=C=CCOC(=O)Br
reaction energy: -91 ± 2 kJ/mol

reactant: O=C(Br)C(=O)C1CO1
product: O=C1OC(CBr)C1=O
reaction energy: -81 ± 2 kJ/mol

reactant: O=C(Br)C(=O)C1CO1
product: C=O.O=C=CC(=O)Br
reaction energy: -13 ± 2 kJ/mol

reactant: O=C(Br)C(=O)C1CO1
product: O=C(Br)/C(O)=C1/CO1
reaction energy: 47 ± 2 kJ/mol